Calculated relative energies of isomers, kJ/mol (gas phase, electronic energies; best shapes found; ±3 kJ/mol)

N#CCC/N=C(\P)CP < N#CCC/N=C(/P)CP < C=NC1(P)CPCC=N1 < C=C=NC(P)(CP)N=C
0, 4, 24, 142

---

C=C[SiH](C=C=CC)N(N)C=S < CC1=CC2SCN(N)[Si]2=CC1 < C=C[Si@@H]1[C@@H](C#CC)SCN1N < C=C[Si@]12/C(=C\C)[C@H]1SCN2N < C=C[Si@@H]1[C@@H](C#CC)S[CH-]N1[NH3+]
0, 23, 35, 76, 297

---

CC(=O)CNC(=O)C(C)CO < C[C@@H](CO)C1=NC[C@@](C)(O)O1 < C[C@@H](CO)C1=NC[C@](C)(O)O1 < C/C(CO)=C1\NCC(C)(O)O1 < CC(=O)CN/C(O)=C(\C)CO < CC(=C=NCC(C)(O)O)CO
0, 25, 26, 82, 98, 154

---

C=C1C[C@@H]2C[C@H](Cl)[C@H]1N2 < C=C(C)[C@@H]1NC=C[C@@H]1Cl < CC1=CNC(/C=C/Cl)C1 < C=C(C)/C=[NH+]/[CH-]/C=C/Cl
0, 29, 39, 169